Easiest computed reactions found for O=C(O)Cc1ccco1, by partner (gas phase, no zero-point energy; relative to separate molecules)

barrier and reaction energy in kcal/mol
phosphaethene → O=C(O)C[C@@]12C=C[C@@H](CP1)O2   8.1 ± 0.8   -22.3 ± 0.8
hydrogen chloride → OC(O)(Cl)Cc1ccco1   24.4 ± 0.7   3.4 ± 0.7
vinyl alcohol → O=C(O)C[C@@]12C=C[C@@H](C[C@@H]1O)O2   29.4 ± 0.5   -12.1 ± 0.5
isoprene → C=CC(C)(C)OC(=O)Cc1ccco1   31.4 ± 0.6   -12.2 ± 0.6
formonitrile oxide → O=C(Cc1ccco1)O/C=N\O   31.7 ± 0.8   -23.5 ± 0.8
methylamine → CNC(O)(O)Cc1ccco1   32.1 ± 0.8   -1.5 ± 0.8
hydrazine → NNC(O)(O)Cc1ccco1   34.8 ± 0.8   -5.5 ± 0.8
hydrogen fluoride → OC(O)(F)Cc1ccco1   34.9 ± 0.7   -1.9 ± 0.7
pyridine → O=C(O)C[C@@]12OC=C[C@@H]1[C@H]1C=C[C@@H]2C=N1   38.0 ± 1.1   7.9 ± 1.1
ethanol → CCOC(O)(O)Cc1ccco1   38.0 ± 0.5   -3.1 ± 0.5
hydrogen sulfide → OC(O)(S)Cc1ccco1   40.4 ± 0.7   3.9 ± 0.7